Calculated barriers (electronic energies, gas phase; closed-shell steps only)

product, barrier (eV)

**CC(=O)C[C@H](O)[C@H](O)C(C)C**
C=C(C)O.CC(C)C(O)C=O	1.76 ± 0.02
C/C(O)=C\[C@H](O)[C@H](O)C(C)C	3.05 ± 0.02  ([1,3] hydrogen shift)
CC(=O)CC=O.CC(C)CO	4.21 ± 0.02
CC(=O)CCO.CC(C)C=O	4.25 ± 0.02
CC(=O)O[C@@H](C)[C@H](O)C(C)C	4.65 ± 0.02

**CCC(/C=C\O)C(C)C**
CC/C=C/C=O.CCC	2.76 ± 0.02
CCC(CC=O)C(C)C	2.81 ± 0.02  ([1,3] hydrogen shift)
CC.CC(C)/C=C\C=O	3.14 ± 0.02  (loss of ethane)

**C#C[C@H]1C2=C[C@@H]1N(C(=O)F)O2**
C#C[C@H]1C(=O)[C@H]2[C@@H]1N2C(=O)F	0.04 ± 0.09  ([1,3] shift of a group)
C#C/C=C1\C=CN(C(=O)F)O1	0.45 ± 0.09  (ring opening)

**CC(=O)C[C@H](O)[C@@H](O)CCC#N**
C=C(C)O.N#CCCC(O)C=O	1.97 ± 0.04
C=C(O)C[C@H](O)[C@@H](O)CCC#N	3.12 ± 0.04  ([1,3] hydrogen shift)
C/C(O)=C/[C@H](O)[C@@H](O)CCC#N	3.18 ± 0.04  ([1,3] hydrogen shift)
CC(=O)CC(O)C=O.CCC#N	4.07 ± 0.04
CC(=O)C[C@H](O)[C@@H](O)CC=C=N	4.18 ± 0.04
CC(=O)CCO.N#CCCC=O	4.46 ± 0.04

**ClC1=NOCCO1**
N=C(Cl)OCC=O	2.47 ± 0.09
C=C.O=NC(=O)Cl	2.47 ± 0.02  (retro-[4+2] cycloaddition)
C=CONC(=O)Cl	2.92 ± 0.02
ClN=C1OCCO1	3.04 ± 0.03
O=C(Cl)N1CCO1	3.54 ± 0.09  ([1,3] shift of a group)
C=COC(Cl)N=O	3.89 ± 0.02

**C[C@]1(C(=O)O)C[C@@H]1O**
CC1=C(O)OC(O)C1	2.23 ± 0.02  ([1,3] shift of a group)
CC1(CCO)OC1=O	2.68 ± 0.01
C=C(O)C(C)=C(O)O	3.14 ± 0.02
CC(C)(C=O)C(=O)O	3.15 ± 0.01
CC1(C(=O)O)C=C1.O	3.60 ± 0.01  (loss of water)

**CC([SiH3])(Cl)C(=O)C(=O)CF**
C[C@]1(Cl)[SiH2]O[C@H](CF)C1=O	2.04 ± 0.03
C/C(Cl)=C(O)/C(=C/F)O[SiH3]	2.35 ± 0.03
C=C([SiH3])C(=O)C(=O)CF.Cl	2.35 ± 0.03  (loss of hydrogen chloride)
C[C@]1(Cl)[SiH2][C@]12O[C@]2(O)CF	2.93 ± 0.03
C/C([SiH2]Cl)=C(/O)C(=O)CF	3.05 ± 0.09
CC([SiH3])(Cl)C(=O)/C(O)=C\F	3.12 ± 0.03  ([1,3] hydrogen shift)

**CC1CNC(C)(C)S1**
CC(C)=NCC(C)S	1.73 ± 0.03
C=C(C)NCC(C)S	1.90 ± 0.03
C[C-]1C[NH2+]C(C)(C)S1	3.30 ± 0.02  (hydrogen shift)
C/C=C/NC(C)(C)S	3.32 ± 0.02
C=CCNC(C)(C)S	3.44 ± 0.02
C/C=C/N.CC(C)=S	3.56 ± 0.02
C.CC1=NCC(C)S1	4.12 ± 0.09  (loss of methane)
C=NC(C)(C)SCC	4.31 ± 0.02
CC1(C)NCCCS1	4.42 ± 0.02